Lowest calculated barriers found (electronic energies, gas phase; relative to the pair in contact; products in contact; machine-learned potential)

C#CC.C[O-]

| product | barrier (kJ/mol) | reaction energy (kJ/mol) | kind |
|---|---|---|---|
| C#C[CH2-].CO | 14 ± 1 | -3 ± 1 | hydrogen transfer between molecules |
| [CH-]=C(C)OC | 44 ± 1 | -12 ± 1 | addition |


C#CC(=C)C.C[O-]

| product | barrier (kJ/mol) | reaction energy (kJ/mol) | kind |
|---|---|---|---|
| C#CC(=C)[CH2-].CO | 13 ± 1 | -14 ± 1 | hydrogen transfer between molecules |
| C#CC(=[CH-])C.CO | 14 ± 1 | +12 ± 1 | hydrogen transfer between molecules |
| C#C[C-](C)COC | 16 ± 1 | -27 ± 1 | addition |
| [CH-]=C(OC)C(=C)C | 21 ± 1 | -47 ± 1 | addition |
| C#CC(C)(C)C[O-] | 72 ± 2 | -119 ± 1 | addition |


C#COC.C[O-]

| product | barrier (kJ/mol) | reaction energy (kJ/mol) | kind |
|---|---|---|---|
| C#C[O-].COC | 13 ± 1 | -187 ± 1 | substitution at carbon |
| [CH-]=C(OC)OC | 28 ± 1 | -70 ± 1 | addition |


C#Cc1ccccc1.C[O-]

| product | barrier (kJ/mol) | reaction energy (kJ/mol) | kind |
|---|---|---|---|
| CO/C=[C-]\c1ccccc1 | 39 ± 2 | -52 ± 2 | addition |
| [CH-]=C(OC)c1ccccc1 | 49 ± 2 | -35 ± 2 | addition |